Calculated reaction energies (gas phase, no zero-point energy; products apart; from a machine-learned potential)

C/[CH:4]=N/[S:3][CH:2](C#N)C(F)=[CH2:1]>>C[CH:4](N=[S:3])[CH2:1]/C(F)=[CH:2]/C#N
broken C2–S3; formed C1–C4
reaction energy 0.44 ± 0.09 eV

C=C(F)[CH:1](C#[N:2])[S:3]/N=[CH:4]/C>>C=C(F)[CH:1]=C=[N:2][CH:4](C)N=[S:3]
broken C1–S3; formed N2–C4
reaction energy 1.69 ± 0.09 eV

C=C(F)[CH:1](C#N)[S:2]/[N:3]=C/C>>C=C(F)[C:1](C#N)=[S:2].CC=[NH:3]
broken C1–H4, S2–N3; formed N3–H4
reaction energy 0.57 ± 0.03 eV

C=C(F)C(C#N)S/[N:1]=C/[CH3:2]>>C=C(F)C(C#N)S[NH:1]C=[CH2:2]
broken C2–H3; formed N1–H3
reaction energy 0.21 ± 0.03 eV

C/C=N/SC(C#N)[C:2](=[CH2:1])[F:3]>>C/C=N/SC(C#N)[C:2]#[CH:1].[FH:3]
broken C1–H4, C2–F3; formed F3–H4
reaction energy 1.28 ± 0.03 eV